Calculated reactions (gas phase, electronic energies; relative to separate molecules; closed-shell steps only)

C1=C(c2ccco2)C1.C=CO

| product | barrier (kcal/mol) |
|---|---|
| O=CCC1(C2=CC2)CC=CO1 | 38 ± 1 |
| C=COC1(c2ccco2)CC1 | 39 ± 1 |
| C=C(O)C1C=COC1=C1CC1 | 56 ± 2 |
| C=CO[C@@H]1C=CO[C@H]1C1=CC1 | 60 ± 1 |

---

C=NCC(Br)OC

| product | barrier (kcal/mol) |
|---|---|
| Br.C=N/C=C/OC | 39 ± 1 |
| C=NC(CBr)OC | 64 ± 1 |
| C=NC(Br)COC | 64 ± 1 |
| C=NCC=O.CBr | 72 ± 1 |
| C=NCC.O=CBr | 87 ± 1 |
| CN1COC(Br)C1 | 87 ± 1 |

---

C=CO.N#CC1=CC1

| product | barrier (kcal/mol) |
|---|---|
| N#CC1(CC=O)CC1 | 17 ± 1 |

---

CBC.CS(=O)(=O)C1=CC1

| product | barrier (kcal/mol) |
|---|---|
| CB(C)[C@@H]1C[C@H]1S(C)(=O)=O | -1 ± 1 |
| CBOS(C)(=O)=C1CC1C | 39 ± 1 |
| CBOS(C)(C)(=O)C1=CC1 | 61 ± 1 |

---

CN/C(CO)=C1\CCNO1

| product | barrier (kcal/mol) |
|---|---|
| CN[C@@]1([C@H]2CCNO2)CO1 | 57 ± 1 |
| C=NOC(=C)C(CO)NC | 75 ± 2 |
| C[NH2+]/C(=C\O)[C-]1CCNO1 | 76 ± 1 |
| CNC(=C=CCNO)CO | 94 ± 1 |

---

C=C(C)/N=C(/N)F

| product | barrier (kcal/mol) |
|---|---|
| C=C(C)N=C=N.F | 43 ± 1 |
| CC1=NC(N)(F)C1 | 44 ± 1 |
| C=C(C)NC(=N)F | 49 ± 1 |

---

C#CC(N)(O)O.C=CCC1=CS1

| product | barrier (kcal/mol) |
|---|---|
| C=C/C=C1\SC1/C=C/C(N)(O)O | 25 ± 1 |
| C=C/C=C1\SC1C(=C)C(N)(O)O | 27 ± 1 |
| NC(O)(O)/C=C/C/C=C\C1=CS1 | 33 ± 1 |
| C#C[C@@](N)(O)O[C@@H](C)CC1=CS1 | 52 ± 1 |

---

NC1=CC1.NN

| product | barrier (kcal/mol) |
|---|---|
| N=C1CC1.NN | 34 ± 1 |
| [CH2-]/C(N)=C\[NH2+]N | 36 ± 2 |